Calculated reaction path (gas phase, electronic energies; machine-learned potential, ±3 kJ/mol)

CC(C)=C(C#N)C#CC=O → C=C(C)C(=C=CC=O)C#N ([1,5] hydrogen shift)

Start (Å)
C -1.64 -1.38 -1.36
C -0.86 -0.45 -0.49
C -1.62 0.71 0.08
C 0.45 -0.63 -0.24
C 1.16 -1.75 -0.79
N 1.73 -2.66 -1.24
C 1.22 0.25 0.58
C 1.86 1.00 1.28
C 2.65 1.89 2.10
O 2.19 2.87 2.65
H -1.97 -0.86 -2.26
H -1.06 -2.25 -1.66
H -2.54 -1.71 -0.83
H -2.09 1.27 -0.73
H -0.98 1.38 0.65
H -2.42 0.34 0.72
H 3.70 1.62 2.20

Saddle point (Å), 201 kJ/mol above the start
C -1.52 -1.17 -1.41
C -0.65 -0.53 -0.37
C -1.08 0.67 0.25
C 0.66 -1.00 -0.16
C 1.17 -2.12 -0.89
N 1.56 -3.03 -1.49
C 1.49 -0.18 0.60
C 1.30 1.07 0.89
C 1.54 1.95 2.03
O 0.83 2.88 2.30
H -1.99 -0.39 -2.02
H -0.97 -1.84 -2.05
H -2.33 -1.73 -0.93
H -1.92 1.18 -0.20
H 0.27 1.40 0.19
H -1.02 0.78 1.32
H 2.42 1.69 2.64

Product (Å), 9 kJ/mol from the start
C -1.64 -1.51 -1.38
C -1.06 -0.67 -0.28
C -1.78 -0.15 0.71
C 0.41 -0.43 -0.34
C 1.25 -1.48 -0.86
N 1.88 -2.35 -1.28
C 0.97 0.70 0.02
C 1.51 1.82 0.44
C 1.92 1.98 1.85
O 2.40 3.00 2.28
H -1.46 -1.05 -2.35
H -1.17 -2.50 -1.40
H -2.71 -1.63 -1.24
H -2.85 -0.29 0.75
H 1.68 2.66 -0.23
H -1.32 0.43 1.50
H 1.75 1.10 2.49

Bond lengths, start to saddle to product (Å; atoms in order): C3-H15 1.09, 1.54, 4.55; C8-H15 2.93, 1.28, 1.08